[3,3] sigmatropic shift, calculated (gas phase, electronic energies; closed-shell steps only; machine-learned potential)

(reaction energy, barrier; kJ/mol)
- N=C1OO/C1=C(\N)CN → NCC1(N)NC(=O)C1=O: -316 ± 3, 42 ± 9
- CC1C=NOCC1=O → C=C1O[C@@H](N=O)[C@@H]1C: 167 ± 2, 338 ± 9
- C=C(C)C(F)(C=O)OC=N → C/C(CNC=O)=C(/F)C=O: -58 ± 3, 173 ± 3
- C=CC1CC=C=N1 → N#CC1CC=CC1: -370 ± 9, 129 ± 9
- C=CC(F)(Br)CC(C)=O → C=C(C)OC/C=C(\F)Br: 98 ± 3, 229 ± 3
- C=C=C(CNC=O)C(F)F → C=C(OC=N)C(=C)C(F)F: 20 ± 3, 172 ± 3
- C/C(O)=C/C1C=C1C=C=O → CC1(O)C=CC=C=CC1=O: -100 ± 2, 118 ± 2
- C=C(N)SC(C)C(=C)CC → C/C=C(/CC)CCC(N)=S: -70 ± 3, 116 ± 3
- C=C=C(O)C(C=N)SC=S → C=C(SC=S)/C(O)=C/C=N: -118 ± 3, 97 ± 3
- C#CCC(C=S)(CC)CF → C=C=CS/C=C(\CC)CF: 3 ± 3, 122 ± 3